Reactions found by calculation (gas phase, electronic energies; machine-learned potential, ±2 kcal/mol)

reactant: FC1=C([C:1]2(N=[S:2])C[S:3]2)CNO1
product: FC1=C([C:1]2=N[S:2][S:3]C2)CNO1
bonds: broken C1–S3; formed S2–S3
barrier: 11.6 kcal/mol
reaction energy: -44.1 kcal/mol